Computed reactions, easiest found (gas phase, no zero-point energy; reactants and products apart; from a machine-learned potential)

FC([SiH3])(C=S)N1C=CCS1
→ F/C([SiH3])=C\SC1C=NSC1: Ea = 79 ± 3 kJ/mol   ΔE = -72 ± 3 kJ/mol  ([3,3] sigmatropic shift)
→ F[C@@]1([SiH3])CS[C@@H]2C=CSN21: Ea = 144 ± 3 kJ/mol   ΔE = -87 ± 3 kJ/mol
→ F[C@@]1([SiH3])[C@@H](S)[C@H]2C=CSN21: Ea = 177 ± 3 kJ/mol   ΔE = -18 ± 3 kJ/mol
→ C1=CCSN=1.F/C([SiH3])=C/S: Ea = 277 ± 9 kJ/mol   ΔE = 289 ± 9 kJ/mol
→ C1=CCSN=1.F/C([SiH3])=C\S: Ea = 277 ± 9 kJ/mol   ΔE = 269 ± 9 kJ/mol


C=C1COC1(S)N=O
→ C=C1COC1([S-])[NH+]=O: Ea = 96 ± 2 kJ/mol   ΔE = 46 ± 2 kJ/mol  ([1,3] hydrogen shift)
→ C=C1COC12SN2O: Ea = 147 ± 9 kJ/mol   ΔE = 13 ± 2 kJ/mol
→ C=C(CO)C(=S)N=O: Ea = 153 ± 2 kJ/mol   ΔE = -51 ± 9 kJ/mol
→ C=C(C[O-])C(=[SH+])N=O: Ea = 189 ± 9 kJ/mol   ΔE = 129 ± 9 kJ/mol  (ring opening)


C=NC(Cl)C(=S)CC
→ C/C=C1/SCNC1Cl: Ea = 217 ± 2 kJ/mol   ΔE = -66 ± 2 kJ/mol
→ CCC1SCN=C1Cl: Ea = 219 ± 2 kJ/mol   ΔE = -94 ± 2 kJ/mol
→ C=N/C(Cl)=C(\S)CC: Ea = 235 ± 2 kJ/mol   ΔE = -19 ± 2 kJ/mol  ([1,3] hydrogen shift)
→ C=NC(Cl)/C(S)=C\C: Ea = 266 ± 2 kJ/mol   ΔE = 19 ± 2 kJ/mol  ([1,3] hydrogen shift)
→ C/N=C/Cl.CC=C=S: Ea = 279 ± 2 kJ/mol   ΔE = 105 ± 2 kJ/mol
→ C/C=C1/SN(C)C1Cl: Ea = 288 ± 2 kJ/mol   ΔE = 62 ± 2 kJ/mol


C=C1SC1(C)Br.C=C1SCSS1
→ C/C(Br)=C1\CC2(CS1)SCSS2: Ea = 112 ± 9 kJ/mol   ΔE = -214 ± 4 kJ/mol
→ C=C(CC1=[S+]CSS1)C(C)([S-])Br: Ea = 118 ± 4 kJ/mol   ΔE = 4 ± 4 kJ/mol